Easiest reactions found, calculated (gas phase, no zero-point energy; products apart; closed-shell steps only; machine-learned potential)

Reactant: C/C=C(\Cl)C(C)(O)CN
Product: C=N.CC/C(Cl)=C(\C)O
Barrier: 57 ± 1 kcal/mol
Reaction energy: 19 ± 1 kcal/mol

Reactant: C/C=C(\Cl)C(C)(O)CN
Product: C=C(CN)/C(Cl)=C/C.O
Barrier: 72 ± 1 kcal/mol
Reaction energy: 15 ± 1 kcal/mol

Reactant: C/C=C(\Cl)C(C)(O)CN
Product: C/C=C(Cl)/C(C)=C/N.O
Barrier: 72 ± 1 kcal/mol
Reaction energy: 9 ± 1 kcal/mol

Reactant: C/C=C(\Cl)C(C)(O)CN
Product: C.C/C=C(\Cl)C(=O)CN
Barrier: 89 ± 1 kcal/mol
Reaction energy: 8 ± 1 kcal/mol

Reactant: C/C=C(\Cl)C(C)(O)CN
Product: C/C=C\Cl.CC(=O)CN
Barrier: 89 ± 1 kcal/mol
Reaction energy: 13 ± 1 kcal/mol

Reactant: COC(=S)[C@@H]1COC[C@H]1C
Product: C=O.C[C@@H]1COC[C@H]1C=S
Barrier: 82 ± 1 kcal/mol
Reaction energy: 28 ± 1 kcal/mol

Reactant: COC(=S)[C@@H]1COC[C@H]1C
Product: C.C[C@@H]1COC[C@@]12SC2=O
Barrier: 83 ± 1 kcal/mol
Reaction energy: 14 ± 1 kcal/mol

Reactant: COC(=S)[C@@H]1COC[C@H]1C
Product: C=C(C)C(CO)C(=S)OC
Barrier: 85 ± 1 kcal/mol
Reaction energy: 9 ± 1 kcal/mol

Reactant: COC(=S)[C@@H]1COC[C@H]1C
Product: C.CC1=COCC1C(=O)S
Barrier: 86 ± 2 kcal/mol
Reaction energy: 3 ± 1 kcal/mol

Reactant: NOBC(=C=O)NS
Product: NOB/C(C=O)=[NH+]/[S-]
Barrier: 28 ± 1 kcal/mol
Reaction energy: 1 ± 1 kcal/mol

Reactant: NOBC(=C=O)NS
Product: N=C(BON)C(=O)S
Barrier: 39 ± 2 kcal/mol
Reaction energy: -18 ± 1 kcal/mol

Reactant: NOBC(=C=O)NS
Product: N=C(BS)C(=O)ON
Barrier: 42 ± 1 kcal/mol
Reaction energy: -14 ± 1 kcal/mol